Loss of hydrogen bromide, calculated barrier (gas phase, electronic energies; closed-shell steps only; ±0.6 kcal/mol)

barrier in kcal/mol
CP(Br)N1CCC1 → Br.C=PN1CCC1: 46
NN=C=C(Br)CCCl → Br.N=NC#CCCCl: 39
BrC1(C2CC2)CN=N1 → Br.C1=C(C2CC2)N=N1: 59
COCC(O)CBr → Br.COCC(C)=O: 54
C=C=C(C(C)C)C(C)(N)Br → Br.C=C=C(C(=C)N)C(C)C: 71
C/C(Cl)=C1\[C@@H](Br)C[C@@]1(C)F → Br.C/C(Cl)=C1\C=CC1(C)F: 53